Isomers, calculated energies in kcal/mol (gas phase, no zero-point energy; best shapes found; from a machine-learned potential)

C[C@@H]1CC=N[C@]1(O)C(N)=O  0.0
CC(CC=N)C(=O)C(N)=O  7.7 ± 0.7
C[C@@H]1CC=N[C@@](N)(O)C1=O  14.3 ± 0.7
CC(CC=N)C(=O)C(=N)O  22.4 ± 0.7
C[C@@H]1CC=N[C@@]2(N)O[C@@]12O  29.2 ± 0.7

CSC1=C(C)C(=N)NC1O  0.0
CS/C(C=O)=C(\C)C(=N)N  12.1 ± 0.7
CS[C@@H](C=O)[C@@]1(C)N=C1N  36.1 ± 0.7

CC(=O)C(=S)C(F)C#CC=O  0.0
CC1OC(C=O)=C=C(F)C1=S  17.2 ± 0.8
C[C@@H]1OC(C#[O+])=C=C(F)[C@H]1[S-]  52.4 ± 2.1
C[C@@H]1OC2=C3C(F)=C1SO[C@@H]23  73.6 ± 0.8

C=CC(=N)SC  0.0
CC(C)C1=NS1  18.2 ± 0.4
CSC1=NC1C  20.7 ± 0.4
CC1C(=S)N1C  21.3 ± 0.4